[R]CC(=O)C=C with hydrogen chloride (addition): calculated barriers for 10 substituents R (gas phase, electronic energies; relative to separate molecules; lowest routes found; machine-learned potential)

R = 4-aminophenyl: C=CC(=O)Cc1ccc(N)cc1.Cl → Nc1ccc(CC(=O)CCCl)cc1

| R | barrier (kJ/mol) | reaction energy (kJ/mol) |
|---|---|---|
| chloromethyl | 174 ± 2 | -77 ± 2 |
| cyclobutyl | 174 ± 3 | -76 ± 3 |
| trifluoromethyl | 175 ± 3 | -76 ± 3 |
| H | 176 ± 2 | -75 ± 2 |
| bromo | 176 ± 2 | -76 ± 2 |
| hydroxymethyl | 176 ± 2 | -74 ± 2 |
| difluoromethyl | 178 ± 3 | -74 ± 3 |
| hydroxy | 178 ± 2 | -74 ± 2 |
| cyanomethyl | 178 ± 3 | -73 ± 3 |
| 4-aminophenyl | 180 ± 4 | -72 ± 4 |